Computed barriers and reaction energies (gas phase, no zero-point energy; reactants and products apart; from a machine-learned potential)

reactant: C=C1[C@@H](SC)[NH:1][Si@H]1[SH:2]
product: C=C1[C@@H](SC)[NH2+:1][Si@H]1[S-:2]
bonds: broken S2–H3; formed N1–H3
barrier: 29.4 ± 0.6 kcal/mol
reaction energy: 2.3 ± 0.6 kcal/mol

reactant: C=[C:1]1[C@@H](SC)N[Si@H:2]1[SH:3]
product: C=[CH:1]C(N[SiH:2]=[S:3])SC
bonds: broken C1–Si2, S3–H4; formed C1–H4
barrier: 45.7 ± 0.6 kcal/mol
reaction energy: -4.5 ± 0.6 kcal/mol

---

reactant: N1[C@H]2O[C:4](=[CH2:3])[C@@H]12.O=C[C:1]1=[PH:2]=C1
product: O=C[C@@:1]1([CH2:3][C@@H:4]2O[C@@H]3N[C@@H]32)C=[P:2]1
bonds: broken P2–H5; formed C1–C3, H5–C4
barrier: 22.4 ± 0.8 kcal/mol
reaction energy: -33.4 ± 0.8 kcal/mol

reactant: N1[C@H]2O[C:4](=[CH2:3])[C@@H]12.O=C[C:1]1=[PH:2]=C1
product: O=C[C@:1]1([C@@:4]2([CH3:3])O[C@@H]3N[C@@H]32)C=[P:2]1
bonds: broken P2–H5; formed C1–C4, H5–C3
barrier: 22.7 ± 0.8 kcal/mol
reaction energy: -40.3 ± 0.8 kcal/mol

reactant: N1[C@H]2O[C:4](=[CH2:3])[C@@H]12.O=CC1=[PH:2]=[CH:1]1
product: O=CC1=[P:2][C@@H:1]1[C@@:4]1([CH3:3])O[C@@H]2N[C@@H]21
bonds: broken P2–H5; formed C1–C4, H5–C3
barrier: 23.4 ± 0.8 kcal/mol
reaction energy: -36.1 ± 0.8 kcal/mol

reactant: C(C1=[PH]=[CH:2]1)=[O:1].N1[C@H]2O[C:4](=[CH2:3])[C@@H]12
product: C1=C2P[C@@H:2]2[C@:4]2(O[C@@H]3N[C@@H]32)[CH2:3][O:1]1
bonds: formed O1–C3, C2–C4
barrier: 27.1 ± 0.8 kcal/mol
reaction energy: -30.7 ± 0.8 kcal/mol

---

reactant: C=C(OC=[CH2:1])[CH:2](C)C(C)=[S:3]
product: C=C(OC=[CH2:1])/[C:2](C)=C(/C)[SH:3]
bonds: broken C1–H4, C2–H5; formed C1–H5, S3–H4
barrier: 45.3 ± 0.7 kcal/mol
reaction energy: 2.3 ± 0.7 kcal/mol

reactant: C=COC(C(C)C(=S)[CH3:2])=[CH2:1]
product: C=C/[O+]=C(/C(C)C([S-])=[CH2:2])[CH3:1]
bonds: broken C2–H3; formed C1–H3
barrier: 55.7 ± 0.7 kcal/mol
reaction energy: 39.2 ± 0.7 kcal/mol

reactant: CC(=S)C(C)C([O:3][CH:2]=[CH2:1])=[CH2:4]
product: CC(=S)C(C)C(=[O:3])[CH3:4].[CH:1]#[CH:2]
bonds: broken C1–H5, C2–O3; formed C4–H5
barrier: 59.4 ± 0.7 kcal/mol
reaction energy: 18.2 ± 0.7 kcal/mol

reactant: CC(=S)C(C)[C:3]([O:2]C=[CH2:1])=[CH2:4]
product: C([CH3:1])=[O:2].CC(=S)C(C)[C:3]#[CH:4]
bonds: broken O2–C3, C4–H5; formed C1–H5
barrier: 59.7 ± 0.7 kcal/mol
reaction energy: 21.9 ± 0.7 kcal/mol

reactant: CC(=S)C(C)C(OC=[CH2:1])=[CH2:2]
product: CC(=S)C(C)[C-]1[O+]=C[CH2:1][CH2:2]1
bonds: formed C1–C2
barrier: 71.1 ± 2.1 kcal/mol
reaction energy: 27.6 ± 0.7 kcal/mol

---

reactant: FC(/N=C\C1=[CH:2]CC1)=[C:1]=S
product: FC1=NC=C2CC[CH:2]2[C:1]1=S
bonds: formed C1–C2
barrier: 13.7 ± 0.7 kcal/mol
reaction energy: -35.9 ± 0.7 kcal/mol

reactant: FC(/N=C\C1=CC[CH2:2]1)=[C:1]=S
product: FC1=[N+]=CC2=CC[C@H:2]2[C@@H:1]1[S-]
bonds: broken C2–H3; formed C1–C2, C1–H3
barrier: 46.6 ± 0.7 kcal/mol
reaction energy: 8.0 ± 2.2 kcal/mol